Calculated relative energies of isomers, eV (electronic energies, gas phase; best shapes found; ±0.016 eV)

C/C=C/C(C)(C)COC  0.00
CC/C(C)=C(\C)COC  0.11
C=C(CC)C(C)COC  0.11
C=C(COC)C(C)CC  0.13
CC[C@H]1C[C@]1(C)COC  0.30